Computed reactions and their energies (gas phase, electronic energies; reactants and products apart; ±0.6 kcal/mol)

reactant: C[C@H](F)N(C)[C@@H:2]([CH3:1])[F:3]
product: CC(F)N(C)[CH:2]=[CH2:1].[FH:3]
bonds: broken C1–H4, C2–F3; formed F3–H4
reaction energy: 14.3 kcal/mol

reactant: C[C@H](F)N(C)[C@@H:1](C)[F:2]
product: CC(F)N(C)[C:1]C.[FH:2]
bonds: broken C1–F2, C1–H3; formed F2–H3
reaction energy: 49.8 kcal/mol

reactant: C[C@@H](F)[N:1](C)[C@@H:2](F)[CH3:3]
product: CC(F)[NH:1]C.F[CH:2]=[CH2:3]
bonds: broken N1–C2, C3–H4; formed N1–H4
reaction energy: 24.5 kcal/mol

reactant: C[C@@H:1]([F:2])[N:3](C)[C@H:4](C)F
product: C/[CH:1]=[N:3]/C.C[CH:4](F)[F:2]
bonds: broken C1–F2, N3–C4; formed F2–C4
reaction energy: 14.2 kcal/mol

reactant: C[C@H](F)[N:3]([C@@H:1](C)[F:2])[CH3:4]
product: CC(F)/[N:3]=[CH:1]/C.[F:2][CH3:4]
bonds: broken C1–F2, N3–C4; formed F2–C4
reaction energy: 18.5 kcal/mol

reactant: C[C@@H](F)[N:1]([CH3:2])[C@H:3](C)[F:4]
product: CC(F)/[N:1]=[CH:3]\C.[CH3:2][F:4]
bonds: broken N1–C2, C3–F4; formed C2–F4
reaction energy: 23.8 kcal/mol

reactant: CC/[N:4]=N/[S:3][CH2:2]C=[CH2:1]
product: CC[N:4](N=[S:3])[CH2:1]C=[CH2:2]
bonds: broken C2–S3; formed C1–N4
reaction energy: 4.2 kcal/mol

reactant: CC/[N:4]=[N:3]/S[CH2:2]C=[CH2:1]
product: CC[N:4]1[CH2:1]C=[CH:2]S[NH:3]1
bonds: broken C2–H5; formed C1–N4, N3–H5
reaction energy: -3.7 kcal/mol

reactant: C=C[CH2:1][S:2]/[N:3]=N/CC
product: C=C[CH:1]=[S:2].CCN=[NH:3]
bonds: broken C1–H4, S2–N3; formed N3–H4
reaction energy: 16.2 kcal/mol

reactant: CC/[N:5]=N/[S:4][CH2:3][CH:2]=[CH2:1]
product: CC[N:5](N=[S:4])[CH:2]1[CH2:1][CH2:3]1
bonds: broken C3–S4; formed C1–C3, C2–N5
reaction energy: 9.8 kcal/mol

reactant: C=CCS/[N:1]=N/[CH2:2]C
product: C=CCS[NH:1]/N=[CH:2]/C
bonds: broken C2–H3; formed N1–H3
reaction energy: 1.1 kcal/mol

reactant: C[CH2:4]/N=N/[S:3]C[CH:2]=[CH2:1]
product: C/[CH:4]=N/[N-][S+:3]1C[CH2:2][CH2:1]1
bonds: broken C4–H5; formed C1–S3, C2–H5
reaction energy: 20.8 kcal/mol

reactant: CN(CS)[OH:3].FC1(Cl)[CH2:1][O:2]1
product: CN(CS)[O:3][CH2:1]C(F)(Cl)[OH:2]
bonds: broken C1–O2, O3–H4; formed C1–O3, O2–H4
reaction energy: -35.5 kcal/mol

reactant: CN(O)[CH2:5][SH:6].F[C:1]1([Cl:2])[CH2:3][O:4]1
product: CN(O)[CH:5]=[S:6].F[C:1]([CH3:3])=[O:4].[ClH:2]
bonds: broken C1–Cl2, C3–O4, C5–H7, S6–H8; formed Cl2–H8, C3–H7
reaction energy: -44.2 kcal/mol

reactant: CCC(C)(C(=C=O)[C:2](=O)[Cl:3])[NH2:1]
product: CCC1(C)C(=C=O)[C:2](=O)[NH:1]1.[ClH:3]
bonds: broken N1–H4, C2–Cl3; formed N1–C2, Cl3–H4
reaction energy: 18.9 kcal/mol

reactant: C[C:3](N)(C(C(=O)Cl)=[C:4]=O)[CH2:2][CH3:1]
product: C/[C:3](N)=C(/C(=O)Cl)[CH:4]=O.[CH2:1]=[CH2:2]
bonds: broken C1–H5, C2–C3; formed C4–H5
reaction energy: 13.7 kcal/mol

reactant: CC(N)(C[CH3:1])C(C(Cl)=[O:3])=[C:2]=O
product: CC1(N)C[CH2:1][C:2](=O)/C1=C(/Cl)[OH:3]
bonds: broken C1–H4; formed C1–C2, O3–H4
reaction energy: -9.8 kcal/mol

reactant: CC[C:1](C(=C=O)C(=O)Cl)([CH3:2])[NH2:3]
product: CC[C:1](C(=C=O)C(=O)Cl)=[NH:3].[CH4:2]
bonds: broken C1–C2, N3–H4; formed C2–H4
reaction energy: 13.4 kcal/mol

reactant: C[CH2:1][C:2](C)(C(=C=O)C(=O)Cl)[NH2:3]
product: C[C:2](C(=C=O)C(=O)Cl)=[NH:3].C[CH3:1]
bonds: broken C1–C2, N3–H4; formed C1–H4
reaction energy: 15.1 kcal/mol